Isomers by computed energy, kcal/mol (gas phase, electronic energies; best shapes found; from a machine-learned potential, ±0.4 kcal/mol)

| isomer | energy |
|---|---|
| C=C=CC(C)=N | 0.0 |
| C=C=N/C=C\C | 2.2 |
| C=CC1N=C1C | 10.6 |
| C/C=C1N=C/1C | 18.1 |
| C=C/C=N\[C]C | 20.8 |
| C=C1[C@H]2[C@@H](C)N12 | 31.2 |

| isomer | energy |
|---|---|
| C[C@H](F)[C@@]1(S)CCCO1 | 0.0 |
| CC(F)C(=S)CCCO | 9.9 |
| CC(F)/C(S)=C/CCO | 10.7 |
| C[C@H](F)[C@@H](S)[C@@H]1CCO1 | 20.5 |